Easiest reactions found, calculated (electronic energies, gas phase; products apart; ±2 kJ/mol)

O=CC(=O)OCBr

| product | reaction energy (kJ/mol) | barrier (kJ/mol) | kind |
|---|---|---|---|
| C=O.O=CC(=O)Br | +100 | 182 | loss of formaldehyde |
| O[C]OCBr.[C-]#[O+] | +163 | 262 | loss of carbon monoxide |
| O=CBr.O=CC=O | +88 | 293 |  |